[1,4] hydrogen shift: 6 computed examples (gas phase, no zero-point energy; closed-shell steps only; machine-learned potential)

barrier, reaction energy in eV
CC/C=C(NC)\C(N)=N\C>>C=[NH+][C-](CCC)/C(N)=N/C  2.11 ± 0.03  0.97 ± 0.03
C=C=NC(O)C(=O)CC>>CC#[N+]/C(O)=C(\[O-])CC  2.70 ± 0.03  0.87 ± 0.03
C=C(NS)C(=O)O>>C/C([NH+]=S)=C(/[O-])O  1.21 ± 0.02  -0.21 ± 0.02
C#CC(C)CC#COP>>C#CC(C)C/C=[C-]/[O+]=P  2.02 ± 0.03  1.11 ± 0.09
C#CCCC(=O)/C=C(\C)[O-]>>[CH-]=C=CCC(=O)CC(C)=O  1.85 ± 0.02  1.23 ± 0.02
CSCC(O)=[OH+]>>C[SH+]CC(=O)O  0.17 ± 0.02  -0.02 ± 0.02